Easiest reactions found, calculated (gas phase, no zero-point energy; reactants and products apart)

Start: CC(C)C(N)(S)NO
1. CC(C)C([NH3+])([S-])NO; Ea = 30.2 ± 0.6 kcal/mol, ΔE = 17.1 ± 0.6 kcal/mol  ([1,3] hydrogen shift)
2. CC(C)C(=N)NO.S; Ea = 33.4 ± 0.6 kcal/mol, ΔE = 8.2 ± 0.6 kcal/mol  (loss of hydrogen sulfide)
3. CC(C)C(=S)NO.N; Ea = 36.9 ± 0.6 kcal/mol, ΔE = -1.7 ± 0.6 kcal/mol  (loss of ammonia)
4. CC(C)C(N)(O)NS; Ea = 46.6 ± 0.6 kcal/mol, ΔE = -31.4 ± 0.6 kcal/mol
Start: C=C(Br)OCC=O
1. C=COCC(=O)Br; Ea = 36.6 ± 0.5 kcal/mol, ΔE = -12.2 ± 0.5 kcal/mol  ([3,3] sigmatropic shift)
2. C=C=O.CC(=O)Br; Ea = 54.7 ± 0.5 kcal/mol, ΔE = -12.8 ± 0.5 kcal/mol  (loss of ketene)
3. Br.C#COCC=O; Ea = 58.2 ± 0.5 kcal/mol, ΔE = 41.1 ± 0.5 kcal/mol  (loss of hydrogen bromide)
4. C=C(Br)O/C=C/O; Ea = 69.9 ± 0.5 kcal/mol, ΔE = 8.6 ± 0.5 kcal/mol  ([1,3] hydrogen shift)
Start: CC[SiH2]C(O)(CBr)OC
1. Br.CC[SiH2]C(=O)COC; Ea = 46.5 ± 0.7 kcal/mol, ΔE = 17.0 ± 0.7 kcal/mol  (loss of hydrogen bromide)
2. CC[SiH2]C(=O)CBr.CO; Ea = 47.9 ± 0.6 kcal/mol, ΔE = 12.8 ± 0.6 kcal/mol  (loss of methanol)
3. CC/[SiH]=C(/O)CBr.CO; Ea = 65.3 ± 0.6 kcal/mol, ΔE = 37.5 ± 0.6 kcal/mol  (loss of methanol)
Start: CC#CNF.[C-]#[N+]C(=O)CC
1. [CH]N(C(=O)CC)C(C)=C=NF; Ea = 29.8 ± 0.8 kcal/mol, ΔE = 3.9 ± 0.8 kcal/mol  (addition)
2. CC#CN=C=NC(=O)CC.F; Ea = 37.7 ± 0.8 kcal/mol, ΔE = -71.8 ± 0.8 kcal/mol
3. [CH]N(C(=O)CC)C(=C=C)NF; Ea = 42.6 ± 0.8 kcal/mol, ΔE = 14.0 ± 0.8 kcal/mol  (addition)
Start: C=C(N)C=O.CSCC#N
1. CSCC(=N)CC(=N)C=O; Ea = 28.5 ± 0.7 kcal/mol, ΔE = -5.5 ± 0.7 kcal/mol  (addition)
2. CSCC1=NCC(N)=CO1; Ea = 35.9 ± 0.7 kcal/mol, ΔE = -9.7 ± 0.7 kcal/mol  ([4+2] cycloaddition)
3. CSC=C=NC(C)(N)C=O; Ea = 36.9 ± 0.8 kcal/mol, ΔE = 11.0 ± 0.7 kcal/mol  (addition)
4. CSCC(=N)CC(N)=C=O; Ea = 49.2 ± 0.7 kcal/mol, ΔE = 6.0 ± 0.7 kcal/mol  (addition)
5. CSC/C=N/CC(N)=C=O; Ea = 60.0 ± 0.7 kcal/mol, ΔE = 12.7 ± 0.7 kcal/mol  (addition)
Start: OC12CN1N2
1. C=NC(=N)O; Ea = 21.1 ± 0.3 kcal/mol, ΔE = -62.3 ± 0.3 kcal/mol
2. C=C(O)N=N; Ea = 36.5 ± 2.0 kcal/mol, ΔE = -37.2 ± 0.3 kcal/mol
3. O=C1CNN1; Ea = 45.9 ± 0.4 kcal/mol, ΔE = -41.0 ± 0.3 kcal/mol
4. CN1NC1=O; Ea = 71.3 ± 0.4 kcal/mol, ΔE = -26.1 ± 0.3 kcal/mol
Start: O=C1[SiH2][C@@H]2CO[C@H]1O2
1. O=COCC=[SiH2].[C-]#[O+]; Ea = 46.6 ± 2.1 kcal/mol, ΔE = 12.1 ± 0.6 kcal/mol  (loss of carbon monoxide)
2. OC1=C2OCC(O2)[SiH2]1; Ea = 80.4 ± 0.6 kcal/mol, ΔE = 44.9 ± 0.6 kcal/mol  ([1,3] hydrogen shift)
3. O=C1[SiH2][C-]2COC1[OH+]2; Ea = 85.5 ± 0.6 kcal/mol, ΔE = 74.0 ± 0.6 kcal/mol  ([1,2] hydrogen shift)
Start: C/C=C(/[SiH3])S.N#CCCNN
1. CC(C(=N)CCNN)C([SiH3])=S; Ea = 26.9 ± 0.8 kcal/mol, ΔE = -1.8 ± 0.8 kcal/mol  (addition)
2. CC(/N=C/CCNN)C([SiH3])=S; Ea = 39.0 ± 0.8 kcal/mol, ΔE = 4.2 ± 0.8 kcal/mol  (addition)
3. C=CC([SiH3])(S)C(=N)CCNN; Ea = 43.5 ± 0.8 kcal/mol, ΔE = 1.5 ± 0.8 kcal/mol  (addition)
4. C[C@@H](N=C=CCNN)[C@H]([SiH3])S; Ea = 45.5 ± 0.8 kcal/mol, ΔE = 11.5 ± 0.8 kcal/mol  (addition)
5. C=CC([SiH3])(S)/N=C/CCNN; Ea = 49.4 ± 0.9 kcal/mol, ΔE = 9.4 ± 0.8 kcal/mol  (addition)
Start: N=C(N)/C(N)=C\S
1. NC(N)=C(N)C=S; Ea = 19.6 ± 0.5 kcal/mol, ΔE = -7.6 ± 0.5 kcal/mol  ([1,5] hydrogen shift)
2. N=C([NH3+])/C(N)=C\[S-]; Ea = 21.0 ± 0.5 kcal/mol, ΔE = 17.6 ± 0.5 kcal/mol  ([1,5] hydrogen shift)
3. N.N=C=C(N)C=S; Ea = 47.8 ± 0.5 kcal/mol, ΔE = 32.7 ± 0.5 kcal/mol  (loss of ammonia)
4. N=C(N)C(N)C=S; Ea = 59.0 ± 0.5 kcal/mol, ΔE = 5.5 ± 0.5 kcal/mol  ([1,3] hydrogen shift)
5. N=C(N)C(=N)CS; Ea = 63.4 ± 0.5 kcal/mol, ΔE = -4.9 ± 0.5 kcal/mol  ([1,3] hydrogen shift)
Start: C=C(O)OC#CC(O)NC
1. C=C=O.CNC(O)C=C=O; Ea = 25.9 ± 0.7 kcal/mol, ΔE = -24.4 ± 0.7 kcal/mol  (loss of ketene)
2. C=C(O)OC#CC=O.CN; Ea = 38.4 ± 0.7 kcal/mol, ΔE = 12.9 ± 0.7 kcal/mol  (loss of methylamine)
3. C=C=O.CNC(O)C#CO; Ea = 48.6 ± 0.7 kcal/mol, ΔE = 9.0 ± 0.7 kcal/mol  (loss of ketene)
4. C#CO.CNC(O)C=C=O; Ea = 49.1 ± 0.7 kcal/mol, ΔE = 9.2 ± 0.7 kcal/mol
Start: C[C@@H]1CCN([SiH3])[C@@]1(C)O
1. CC1=NCCC1C.O[SiH3]; Ea = 31.9 ± 0.6 kcal/mol, ΔE = -1.6 ± 0.6 kcal/mol
2. CC(=O)C(C)CCN[SiH3]; Ea = 42.3 ± 0.6 kcal/mol, ΔE = 2.3 ± 0.6 kcal/mol
3. C=C(O)C(C)CCN[SiH3]; Ea = 69.5 ± 0.6 kcal/mol, ΔE = 15.5 ± 0.6 kcal/mol
4. C.CC1CCN([SiH3])C1=O; Ea = 71.7 ± 0.6 kcal/mol, ΔE = -9.2 ± 0.6 kcal/mol  (loss of methane)
5. C[C-]1CC[NH+]([SiH3])C1(C)O; Ea = 83.0 ± 0.6 kcal/mol, ΔE = 74.1 ± 0.7 kcal/mol  (hydrogen shift)
6. CCCCN([SiH3])C(C)=O; Ea = 84.4 ± 0.6 kcal/mol, ΔE = -9.4 ± 0.6 kcal/mol
Start: O=C1OCC=CCO1
1. C=CC1COC(=O)O1; Ea = 42.6 ± 0.3 kcal/mol, ΔE = -10.2 ± 0.3 kcal/mol  ([3,3] sigmatropic shift)
2. C=CC1CO1.O=C=O; Ea = 51.7 ± 0.4 kcal/mol, ΔE = 6.3 ± 0.3 kcal/mol  (loss of carbon dioxide)
3. C=C/C=C\OC(=O)O; Ea = 71.6 ± 0.3 kcal/mol, ΔE = -7.7 ± 0.3 kcal/mol
4. O=C1OC=CC=CO1.[H][H]; Ea = 72.6 ± 0.3 kcal/mol, ΔE = 30.6 ± 0.3 kcal/mol  (loss of hydrogen)
5. O=C/C=C\COC=O; Ea = 81.2 ± 0.3 kcal/mol, ΔE = 3.5 ± 0.3 kcal/mol